Computed reactions, easiest found (gas phase, electronic energies; reactants and products apart; closed-shell steps only; from a machine-learned potential)

From C=CC=C.COC/C=C/C#N
1. COC/C=C/C1=NCC=CC1; activation energy 33.9 ± 0.8 kcal/mol, energy change -21.6 ± 0.8 kcal/mol
2. C=C[C@@H]1CN=C=C[C@@H]1COC; activation energy 44.4 ± 0.8 kcal/mol, energy change 22.4 ± 0.8 kcal/mol
3. C=C=CCC(=N)/C=C/COC; activation energy 51.9 ± 0.8 kcal/mol, energy change 7.3 ± 0.8 kcal/mol
4. C=CC(C)N=C=C=CCOC; activation energy 54.0 ± 0.8 kcal/mol, energy change 22.2 ± 0.8 kcal/mol

From C=[O+][O-].N#C/C=C\Cl
1. Cl/C=C\C1=NCOO1; activation energy -2.7 ± 0.6 kcal/mol, energy change -54.8 ± 0.6 kcal/mol
2. N#C[C@@H]1COO[C@@H]1Cl; activation energy -1.5 ± 0.6 kcal/mol, energy change -62.7 ± 0.6 kcal/mol

From C/N=N\C=O.C=C=CC(C)F
1. C=C1C(C(C)F)[N+]1(C)/N=C\[O-]; activation energy 17.9 ± 0.8 kcal/mol, energy change -10.6 ± 0.8 kcal/mol
2. C=C[C@@H]([C@H](C)F)N(C=O)N=C; activation energy 32.3 ± 0.8 kcal/mol, energy change -51.9 ± 0.8 kcal/mol

From N#C/C=C\C#N.c1ccncc1
1. N#C[C@@H]1[C@H]2C=C[C@H](N=C2)[C@@H]1C#N; activation energy 28.5 ± 0.8 kcal/mol, energy change -2.4 ± 0.9 kcal/mol
2. N#C/C=C\C1=N[C@@H]2C=C[C@H]1N=C2; activation energy 38.9 ± 0.9 kcal/mol, energy change 12.2 ± 0.9 kcal/mol
3. N#C/C=C\C1=NC2C=CN1C=C2; activation energy 53.0 ± 0.9 kcal/mol, energy change 34.0 ± 0.8 kcal/mol
4. N#C/C=C(\C#N)C1C=CCN=C1; activation energy 55.7 ± 0.9 kcal/mol, energy change 8.3 ± 0.8 kcal/mol
5. N#C[C@@H]1C=C=N[C@H]2C=CN=C[C@@H]12; activation energy 58.1 ± 0.9 kcal/mol, energy change 48.8 ± 0.9 kcal/mol
6. N#C[C@@H]1C=C=N[C@H]2N=CC=C[C@H]21; activation energy 59.8 ± 0.8 kcal/mol, energy change 46.6 ± 0.9 kcal/mol
7. N#C[C@@H]1C=C=N[C@H]2C=NC=C[C@@H]12; activation energy 60.1 ± 0.8 kcal/mol, energy change 49.0 ± 0.9 kcal/mol
8. N#C[C@@H]1C=C=N[C@@H]2C=NC=C[C@H]12; activation energy 62.2 ± 0.8 kcal/mol, energy change 49.4 ± 0.9 kcal/mol

From CSC1=CON1C.OC#C/N=C/Br
1. CS[C@@]12[C@@H](Br)N=C=C(O)[C@@H]1ON2C; activation energy 19.9 ± 0.9 kcal/mol, energy change -30.3 ± 0.9 kcal/mol

From C=P.N#C/C=C/CF
1. FCC1C=C=NCP1; activation energy 21.2 ± 0.6 kcal/mol, energy change 5.0 ± 0.6 kcal/mol
2. FCC1C=C=NPC1; activation energy 23.5 ± 0.6 kcal/mol, energy change -3.8 ± 0.6 kcal/mol

From N#C/C=C\CCl.O
1. N#CCC(O)CCl; activation energy 49.7 ± 0.5 kcal/mol, energy change -15.3 ± 0.5 kcal/mol
2. N=C=CC(O)CCl; activation energy 54.8 ± 0.5 kcal/mol, energy change 11.6 ± 0.5 kcal/mol
3. N=C(O)/C=C\CCl; activation energy 57.0 ± 0.5 kcal/mol, energy change -8.1 ± 0.5 kcal/mol
4. Cl.N#C/C=C\CO; activation energy 58.6 ± 0.5 kcal/mol, energy change 6.1 ± 0.5 kcal/mol
5. N#CC(O)CCCl; activation energy 62.2 ± 0.5 kcal/mol, energy change -10.8 ± 0.5 kcal/mol

From C/N=C/C(C)N
1. CN[C@@H]1N[C@H]1C; activation energy 61.0 ± 0.4 kcal/mol, energy change 16.0 ± 0.4 kcal/mol
2. CN/C=C(\C)N; activation energy 69.8 ± 0.4 kcal/mol, energy change 4.0 ± 0.4 kcal/mol

From C=CN(C)C.N#C/C=C/CC#N
1. CN(C)CCC(C#N)/C=C\C#N; activation energy 35.7 ± 0.9 kcal/mol, energy change -19.6 ± 0.8 kcal/mol
2. CN(C)[C@@H]1CN=C=C[C@H]1CC#N; activation energy 47.9 ± 0.8 kcal/mol, energy change 21.2 ± 0.9 kcal/mol

From C=C1CN1C(=C=O)/C=C/C
1. C/C=C/C1=C([O-])CC2=[N+]1C2; activation energy 19.1 ± 0.7 kcal/mol, energy change 4.6 ± 2.1 kcal/mol

From C[SiH2]N/C(CO)=C(\C)C(C)C
1. C[SiH2]/N=C(\CO)C(C)C(C)C; activation energy 69.2 ± 0.8 kcal/mol, energy change 2.2 ± 0.8 kcal/mol
2. C.C/C=C(C)/C(=C/O)N[SiH2]C; activation energy 75.1 ± 0.8 kcal/mol, energy change 12.2 ± 0.8 kcal/mol
3. CC/C(N[SiH2]O)=C(/C)C(C)C; activation energy 91.0 ± 0.9 kcal/mol, energy change -36.4 ± 0.8 kcal/mol

From CN(O)C(=O)C1(N)CO1
1. CN(O)C(=O)C(=N)CO; activation energy 31.4 ± 0.6 kcal/mol, energy change -15.6 ± 0.6 kcal/mol
2. CN1OCC(N)(O)C1=O; activation energy 52.2 ± 0.6 kcal/mol, energy change -24.3 ± 0.6 kcal/mol
3. CN(O)C(=O)CC(N)=O; activation energy 60.9 ± 2.1 kcal/mol, energy change -45.8 ± 0.6 kcal/mol
4. C=NC(=O)C1(N)CO1.O; activation energy 70.1 ± 0.6 kcal/mol, energy change -15.9 ± 0.6 kcal/mol